Loss of ethanol, calculated reaction energy and barrier (electronic energies, gas phase; products apart; closed-shell steps only; ±0.6 kcal/mol)

reaction energy, barrier in kcal/mol
CC(CF)/N=C/CCO → CCO.[C-]#[N+]C(C)CF: 24.4, 94.3
CCOC1=CSNCC1 → C1#CSNCC1.CCO: 70.1, 73.2
C=CN(C)C(C)(Cl)OCC → C=CN(C)C(=C)Cl.CCO: 23.1, 68.0
CCO/N=C(\O)[SiH2]CC → CCO.CC[SiH2]N=C=O: -55.2, 29.5
CCOC(C)/N=N/C → C=N/N=C/C.CCO: 12.2, 81.4
CCOC(O)CCN → CCO.NCCC=O: 14.9, 47.4
C=NC(S)C(=O)OCC → C=NC1SC1=O.CCO: 33.2, 48.2